Calculated reaction energies (gas phase, electronic energies; products apart; ±0.6 kcal/mol)

reactant: CN(S)[CH:3]([CH2:2]N=[CH2:1])[NH2:4]
product: CN(S)[CH:3]=[NH:4].N([CH3:1])=[CH2:2]
bonds: broken C2-C3, N4-H5; formed C1-H5
reaction energy: 13.8 kcal/mol

reactant: C=NC[CH:1]([NH2:2])[N:3](C)S
product: C=NC[CH:1]=[NH:2].C[NH:3]S
bonds: broken C1-N3, N2-H4; formed N3-H4
reaction energy: 19.0 kcal/mol

reactant: C=NC[CH:1](N)[N:2](C)[SH:3]
product: C=NC/[C:1](N)=[N:2]/C.[SH2:3]
bonds: broken C1-H4, N2-S3; formed S3-H4
reaction energy: -6.7 kcal/mol